Computed reactions and barriers (electronic energies, gas phase; products apart)

reactant: [SH+]=[C:1]=CCO[CH3:2]
product: S/[CH:1]=C/C[O+]=[CH2:2]
bonds: broken C2-H3; formed C1-H3
barrier: 8.1 ± 0.4 kcal/mol
reaction energy: -17.5 ± 0.4 kcal/mol

reactant: C[O:2]CC=C=[SH+:1]
product: C[OH+:2]CC=C=[S:1]
bonds: broken S1-H3; formed H3-O2
barrier: 18.6 ± 0.4 kcal/mol
reaction energy: -14.4 ± 0.4 kcal/mol

reactant: C[O:2]C[CH:1]=C=[SH+]
product: C[OH+:2]C[C:1]#CS
bonds: broken C1-H3; formed H3-O2
barrier: 31.1 ± 0.4 kcal/mol
reaction energy: 3.0 ± 0.4 kcal/mol

reactant: COC[CH:1]=C=[SH+:2]
product: COC[CH2:1]C#[S+:2]
bonds: broken S2-H3; formed C1-H3
barrier: 42.5 ± 0.4 kcal/mol
reaction energy: -24.8 ± 0.4 kcal/mol

reactant: CCS[C@:1]([C@H](C)N)([SH:2])[NH:3]C
product: CCS/[C:1](C(C)N)=[N:3]/C.[SH2:2]
bonds: broken C1-S2, N3-H4; formed S2-H4
barrier: 33.5 ± 0.7 kcal/mol
reaction energy: 14.4 ± 0.7 kcal/mol

reactant: CCS[C@:1]([C@H](C)N)([SH:2])[NH:3]C
product: CCS/[C:1](C(C)N)=[N:3]\C.[SH2:2]
bonds: broken C1-S2, N3-H4; formed S2-H4
barrier: 34.4 ± 0.7 kcal/mol
reaction energy: 11.2 ± 0.7 kcal/mol

reactant: CCS[C@](S)(NC)[C@H:1]([CH3:2])[NH2:3]
product: CCSC(S)(NC)[CH:1]=[CH2:2].[NH3:3]
bonds: broken C1-N3, C2-H4; formed N3-H4
barrier: 75.8 ± 0.7 kcal/mol
reaction energy: 19.3 ± 0.7 kcal/mol

reactant: CCS[C@](S)([NH:1]C)[C@H:2](C)N
product: CCSC(S)([NH2+:1]C)[C-:2](C)N
bonds: broken C2-H3; formed N1-H3
barrier: 76.4 ± 0.7 kcal/mol
reaction energy: 75.1 ± 0.7 kcal/mol

reactant: CC(=O)N[N:1]1C=CC=C[CH2:2]1
product: CC(=O)N/[N:1]=C/C=C\C=[CH2:2]
bonds: broken N1-C2
barrier: 28.6 ± 0.7 kcal/mol
reaction energy: 4.6 ± 0.7 kcal/mol

reactant: CC([NH:3][N:2]1C=[CH:1]C=CC1)=[O:4]
product: CC(=[NH:3])[O:4][CH:1]1C=CC[N:2]=C1
bonds: broken N2-N3; formed C1-O4
barrier: 41.8 ± 0.7 kcal/mol
reaction energy: -7.3 ± 0.7 kcal/mol

reactant: O=[C:2]([NH:1]N1C=CC=CC1)[CH3:3]
product: O=[C:2]=[N:1]N1C=CC=CC1.[CH4:3]
bonds: broken N1-H4, C2-C3; formed C3-H4
barrier: 83.8 ± 0.7 kcal/mol
reaction energy: 24.3 ± 0.7 kcal/mol

reactant: CC([NH:3][N:1]1C=CC=C[CH2:2]1)=[O:4]
product: CC(=[NH:3])[OH:4].c1cc[cH:2][n:1]c1
bonds: broken N1-N3, C2-H5; formed O4-H5
barrier: 89.0 ± 0.7 kcal/mol
reaction energy: -27.5 ± 0.7 kcal/mol

reactant: CNC(C(C)=[O:2])=[C:1]=S
product: CNC1=C(C)[O:2][C:1]1=S
bonds: formed C1-O2
barrier: 24.9 ± 0.6 kcal/mol
reaction energy: 19.1 ± 0.6 kcal/mol

reactant: CC(=O)C([NH:1]C)=[C:2]=S
product: CC(=O)/C(=[N:1]\C)[CH:2]=S
bonds: broken N1-H3; formed C2-H3
barrier: 59.8 ± 2.1 kcal/mol
reaction energy: 0.4 ± 0.6 kcal/mol

reactant: CNC(=C=S)C([CH3:1])=[O:2]
product: CNC(=C=S)C(=[CH2:1])[OH:2]
bonds: broken C1-H3; formed O2-H3
barrier: 70.2 ± 0.6 kcal/mol
reaction energy: 15.8 ± 0.6 kcal/mol

reactant: C#C/N=C(/C(=[N+](\C)N)[NH2:2])[O-:1]
product: C#C/N=C(/C(N(C)N)=[NH:2])[OH:1]
bonds: broken N2-H3; formed O1-H3
barrier: 7.5 ± 0.7 kcal/mol
reaction energy: 0.5 ± 0.7 kcal/mol

reactant: C#C/[N:1]=C([O-])/C(N)=[N+](/N)[CH3:2]
product: C#C[NH:1]/C([O-])=C(/N)[N+](N)=[CH2:2]
bonds: broken C2-H3; formed N1-H3
barrier: 31.4 ± 0.7 kcal/mol
reaction energy: 25.1 ± 0.7 kcal/mol

reactant: C/[N+](N)=C(N)\C(=N\C#[CH:1])[O-:2]
product: CN(N)/C(N)=C1/N=C=[CH:1][O:2]1
bonds: formed C1-O2
barrier: 36.7 ± 0.7 kcal/mol
reaction energy: 27.9 ± 0.7 kcal/mol

reactant: C[C@@]12OC[C:1](=[C:2]=O)[C@@H]1CO[PH:3]2
product: C[C@@]12OC[C@@:1]3([CH:2]=O)[C@@H]1CO[P:3]23
bonds: broken P3-H4; formed C1-P3, C2-H4
barrier: 54.1 ± 2.2 kcal/mol
reaction energy: -4.6 ± 0.8 kcal/mol

reactant: C[C@@:1]12[C@@H](CO[PH:3]1)C(=C=O)C[O:2]2
product: C[C:1]1=[P:3]OCC1C(=C=O)C[OH:2]
bonds: broken C1-O2, P3-H4; formed O2-H4
barrier: 56.1 ± 0.8 kcal/mol
reaction energy: 1.9 ± 0.8 kcal/mol